Loss of methanethiol: 6 computed examples (electronic energies, gas phase; products apart; closed-shell steps only; ±0.6 kcal/mol)

(reaction energy; kcal/mol)
- CSC(C)(O)N(O)CF → CC(=O)N(O)CF.CS: -0.9
- CSC(O)N(O)C(=O)Cl → CS.O=CN(O)C(=O)Cl: 5.6
- CSC(C)(C[SiH3])NO → C/C(C[SiH3])=N\O.CS: 6.6
- CSC(C)(C)C(C)NO → C=C(C)C(C)NO.CS: 21.8
- CSC1(C)CCNC(=O)C1 → C=C1CCNC(=O)C1.CS: 25.9
- C=CCCNC(C)SC → C=CCCNC=C.CS: 20.7